[3,3] sigmatropic shift, calculated (gas phase, electronic energies; closed-shell steps only)

reaction energy, barrier in kcal/mol
C=C=NOC(N)C=O | C=C(N=O)O/C=C/N | +8.2 ± 0.6 | 41.9 ± 0.6
O=NC(CF)Oc1ccccc1 | O=C1C=CC=CC1O/N=C/CF | +6.8 ± 0.8 | 45.7 ± 2.2
O=C1N=C(O)COC(=S)S1 | C=C(O)n1sc(=O)sc1=O | -6.7 ± 0.7 | 49.7 ± 2.1
C=CCC(CC1CCC1)N=O | C=CCO/N=C\CC1CCC1 | -5.7 ± 0.8 | 41.3 ± 0.8
C#CCNC=S | C=C=CSC=N | +5.1 ± 0.4 | 41.5 ± 0.4
CC#COC1(C)CCC1=N | CC(=C=O)NC1=C(C)CC1 | -21.9 ± 0.7 | 28.0 ± 0.7
C=CCC(C)N=O | C=CCO/N=C/C | -5.8 ± 0.5 | 32.7 ± 0.5
C=CCC(Cc1cccs1)N=O | C=CC/C=N\OC1C=CSC1=C | +12.9 ± 0.8 | 41.5 ± 0.9
C=CC(C)(O)SC(=O)O | C/C(O)=C/COC(O)=S | +11.0 ± 0.6 | 39.1 ± 0.6
C=C(C)CCN=O | C=NOCC(=C)C | -4.4 ± 0.5 | 33.5 ± 0.5
CC(N=O)Oc1ccccc1 | C/C=N/OC1C=CC=CC1=O | +7.4 ± 0.8 | 43.9 ± 2.1
C#CC(CC#N)N=O | C=C=NC=C=CN=O | +26.3 ± 0.6 | 51.1 ± 0.6
C=CSC1(C)C/C1=C\C | CC1=C(C(C)CC=S)C1 | +10.8 ± 0.6 | 38.1 ± 0.6
C=C(C)N1COC1=C=CC | C/C1=N\COC#CC(C)C1 | +7.0 ± 0.8 | 33.7 ± 0.7
O=NC(Cc1ccccc1)C(=O)O | C=C1C=CC=CC1O/N=C\C(=O)O | +28.4 ± 0.9 | 51.8 ± 0.9